Substituent effects on [R]CC(=N)OC (loss of formaldehyde), calculated (gas phase, no zero-point energy; closed-shell steps only; lowest routes found; machine-learned potential, ±1.9 kJ/mol)

R = mercapto: COC(=N)CS → C=O.N[C]CS

barrier, kJ/mol
COC(=N)CBr → C=O.N[C]CBr: 361
COC(=N)CF → C=O.N[C]CF: 370
COC(=N)CC(F)(F)F → C=O.N[C]CC(F)(F)F: 372
COC(=N)CCF → C=O.N[C]CCF: 373
COC(=N)CS → C=O.N[C]CS: 374
COC(=N)CC(C)C → C=O.CC(C)C[C]N: 377
COC(=N)CC(F)F → C=O.N[C]CC(F)F: 380
COC(C)=N → C=O.C[C]N: 382